[1,3] shift of a group, calculated (gas phase, electronic energies; closed-shell steps only)

(reaction energy, barrier; eV)
- N[C@@H]1C(Cl)=C2C[C@H]1CO2 → N/C=C(/Cl)[C@]12C[C@H]1CO2: -1.15 ± 0.03, 1.90 ± 0.03
- CNC(C)C#CCBr → C=C=C(Br)C(C)NC: 0.01 ± 0.02, 2.25 ± 0.09
- COC(=N)N(C)N → CNC(=O)N(C)N: -0.96 ± 0.02, 2.51 ± 0.02
- C=C(C)C(F)(S)Cl → C/C(CCl)=C(\F)S: -0.10 ± 0.02, 2.04 ± 0.02
- CN1SC1=S → CN=C1SS1: -0.64 ± 0.02, 0.80 ± 0.09
- C#CC(=O)NS → O=C=C=CNS: 0.08 ± 0.02, 2.77 ± 0.02
- FC1=C(CCl)NCO1 → C=C1NCOC1(F)Cl: -0.29 ± 0.02, 1.33 ± 0.02
- CC#CC(=O)CN → CC(=C=C=O)CN: 0.12 ± 0.02, 3.11 ± 0.02
- CCC(Br)OBr → CCC([O-])[Br+]Br: 1.71 ± 0.09, 1.73 ± 0.09
- C=C(O)N(C)C → CC/C(O)=N/C: -0.70 ± 0.02, 3.72 ± 0.02
- C/C=C(\OC)O[SiH3] → CC(C)C(=O)O[SiH3]: -1.67 ± 0.02, 2.21 ± 0.09
- C[Si](C)(C)CC#[N+][B-](F)(F)F → C[Si](C)(C)C/C(F)=N/B(F)F: 0.98 ± 0.03, 1.79 ± 0.03
- COC/[NH+]=C/CS(C)=O → C=C[NH+](COC)S(C)=O: 0.92 ± 0.03, 1.86 ± 0.03
- BrN=C=C1CNCO1 → N#CC1(Br)CNCO1: -2.08 ± 0.03, 0.46 ± 0.09
- C=C(N=O)C(C)=N → CCC(=C=N)N=O: 0.17 ± 0.09, 4.01 ± 0.09
- CC1=CC(=S)C1(Cl)OO → CC1=CC(SCl)=C1OO: 1.70 ± 0.03, 2.13 ± 0.03
- C[C@@H](Cl)C#C[C@]1(Br)CO1 → CC(Cl)C1=C=C(Br)CO1: 0.23 ± 0.03, 2.58 ± 0.03
- CC#CON(/C=N/N)CN → CC(=C=O)N(/C=N/N)CN: -2.76 ± 0.03, 0.57 ± 0.09
- FC#CN1C=C1 → FC#CC1C=N1: -1.94 ± 0.02, 2.60 ± 0.02